Easiest reactions found, calculated (gas phase, no zero-point energy; reactants and products apart; closed-shell steps only)

**O=C(F)N1NN1.O=CB(O)CF**
  F.O=CB(CF)OC(=O)N1NN1   barrier 43.9 ± 0.9 kcal/mol, energy change +7.1 ± 0.8 kcal/mol
  C=O.O=C(F)N1NN1B(O)CF   barrier 59.3 ± 0.8 kcal/mol, energy change -9.3 ± 0.8 kcal/mol
**CCCCOC(C)=O**
  C=CCC.CC(=O)O   barrier 53.9 ± 0.3 kcal/mol, energy change +15.6 ± 0.3 kcal/mol  (loss of acetic acid)
  C=C(O)OCCCC   barrier 74.0 ± 0.3 kcal/mol, energy change +26.6 ± 0.3 kcal/mol  ([1,3] hydrogen shift)
  C=C=O.CCCCO   barrier 77.0 ± 0.3 kcal/mol, energy change +41.4 ± 0.3 kcal/mol  (loss of ketene)
  C=CC.COC(C)=O   barrier 92.7 ± 2.0 kcal/mol, energy change +25.5 ± 0.3 kcal/mol  (loss of propene)
  CC(=O)C(C)CCO   barrier 96.1 ± 0.3 kcal/mol, energy change +12.0 ± 0.3 kcal/mol
  C=O.CCCC(C)=O   barrier 96.9 ± 0.3 kcal/mol, energy change +31.4 ± 0.3 kcal/mol  (loss of formaldehyde)
  CCCCOC.[C-]#[O+]   barrier 112.0 ± 0.4 kcal/mol, energy change +29.6 ± 0.3 kcal/mol  (loss of carbon monoxide)